Dissociation: 6 computed examples (electronic energies, gas phase; products in contact; closed-shell steps only)

barrier, reaction energy in kcal/mol
- CC[C@H](Br)[C@@](N)(O)Br → CCC(Br)C(=[NH2+])O.[Br-]: 11.9 ± 0.6, -2.0 ± 0.6
- COC[C@](C)(O)[C@@H](N)Br → COCC(C)(O)C=[NH2+].[Br-]: 20.4 ± 0.7, +13.7 ± 0.7
- B/C(NCBr)=C(/C)Cl → B/C([NH+]=C)=C(/C)Cl.[Br-]: 21.8 ± 0.6, +10.5 ± 0.6
- C=C=CNC(Br)CC → C=C=C/[NH+]=C/CC.[Br-]: 22.6 ± 0.6, +8.6 ± 0.6
- C#CC(C)(S)ON(C)SC → C#CC(C)([O-])S.C/N=[S+]\C: 39.8 ± 2.1, +36.3 ± 2.1
- NC(=S)NO → NC#[S+].[NH-]O: 77.4 ± 2.1, +76.8 ± 2.0